Easiest reactions found, calculated (gas phase, electronic energies; relative to separate molecules; products apart, ions in contact; closed-shell steps only)

reaction, barrier, reaction energy (kcal/mol)
C=C(C)C[O+](C)[B-](F)(F)F>>C=C(C)C.C=[O+][B-](F)(F)F,42.5 ± 0.7,+14.5 ± 0.7
C=C(C)C[O+](C)[B-](F)(F)F>>C=C(C)CF.COB(F)F,47.2 ± 0.7,+29.8 ± 0.7
C=C(C)C[O+](C)[B-](F)(F)F>>CCC(C)/C=[O+]/[B-](F)(F)F,64.4 ± 0.7,-18.2 ± 0.7
C=C(C)C[O+](C)[B-](F)(F)F>>C=C(C)COB(F)F.CF,66.5 ± 0.7,+20.5 ± 0.7
C=C(C)C[O+](C)[B-](F)(F)F>>C=C(C)C(OC)B(F)F.F,85.8 ± 0.7,+49.4 ± 0.7
C=C(C)C[O+](C)[B-](F)(F)F>>C.C=C(C)/C=[O+]\[B-](F)(F)F,90.3 ± 0.7,+5.6 ± 0.7
C=C(O)P(C)Cl.C=CC1(F)CN1>>CP(Cl)C(=O)CCCC1(F)CN1,24.4 ± 0.8,-33.8 ± 0.8
C=C(O)P(C)Cl.C=CC1(F)CN1>>C[C@@H](CC(=O)P(C)Cl)[C@@]1(F)CN1,26.1 ± 0.8,-33.7 ± 0.8
C=C(O)P(C)Cl.C=CC1(F)CN1>>C[C@@H](CC(=O)P(C)Cl)[C@]1(F)CN1,26.8 ± 0.8,-35.2 ± 0.8
C=C(O)P(C)Cl.C=CC1(F)CN1>>C=C(OCCC1(F)CN1)P(C)Cl,53.2 ± 0.8,-16.1 ± 0.8
COCC(C)(C)C=O>>C=O.COC=C(C)C,69.5 ± 0.3,+28.5 ± 0.3
COCC(C)(C)C=O>>CC1(C)COCC1O,78.2 ± 0.3,-8.2 ± 0.3
COCC(C)(C)C=O>>C=C(C)COC.C=O,80.5 ± 0.4,+31.9 ± 0.3
COCC(C)(C)C=O>>CC(=O)C(C)(C)CO,104.5 ± 2.0,-17.8 ± 0.3
C=C=C(CF)C(C)N>>CC#CCF.CC=N,51.6 ± 0.6,+19.3 ± 0.6
C=C=C(CF)C(C)N>>C#C[C-](CF)C(C)[NH3+],53.5 ± 0.6,+49.6 ± 0.6
C=C=C(CF)C(C)N>>C=CN.CC#CCF,59.8 ± 0.6,+22.3 ± 0.6
C=C=C(CF)C(C)N>>C#CC(=C)C(C)N.F,66.5 ± 0.7,+10.4 ± 0.6
C=C=C(CF)C(C)N>>C=C=C(C=C)CF.N,70.8 ± 0.6,+14.8 ± 0.6
C=C=C(CF)C(C)N>>C=C=CCF.CC=N,73.8 ± 0.6,+20.5 ± 0.6
CP(C)CC=N.Cc1n[nH][nH]n(N=S)o1>>CP(C)/C=C/NC1(C)NNNN(N=S)O1,37.3 ± 1.1,-9.7 ± 1.1
CCOC(N)(CC)CBr>>CCCC(=[NH2+])OCC.[Br-],53.9 ± 0.7,-5.3 ± 0.7
CCOC(N)(CC)CBr>>CCC(=N)CBr.CCO,54.5 ± 0.6,+15.8 ± 0.6
CCOC(N)(CC)CBr>>CCOC([NH3+])([CH-]Br)CC,69.9 ± 0.6,+61.2 ± 0.6
CCOC(N)(CC)CBr>>C/C=C(/CBr)OCC.N,76.5 ± 0.6,+18.5 ± 0.6
CCOC(N)(CC)CBr>>CC.CCOC(=N)CBr,101.5 ± 0.7,+9.6 ± 0.6
CC1=C(F)C(N)=NC1>>CC1C=NC(N)=C1F,37.6 ± 0.6,+12.7 ± 0.6
CC1=C(F)C(N)=NC1>>Cc1c[nH]c(N)c1F,43.6 ± 0.6,+0.3 ± 0.6
CC1=C(F)C(N)=NC1>>CC1=C(F)C(=N)NC1,55.6 ± 0.6,+2.6 ± 0.6
CC1=C(F)C(N)=NC1>>C/C(=C\F)CN=C=N,100.5 ± 0.6,+24.0 ± 0.6
C[C@@H]1OC(=O)[C@]1(C)OCO>>C/C=C(/C)OCO.O=C=O,44.3 ± 0.4,-9.8 ± 0.4
C[C@@H]1OC(=O)[C@]1(C)OCO>>C[C@@H]1O[C@]2(O)OCO[C@]12C,44.4 ± 0.4,+5.8 ± 0.5
C[C@@H]1OC(=O)[C@]1(C)OCO>>C=O.C[C@@H]1OC(=O)[C@]1(C)O,50.4 ± 0.4,+17.2 ± 0.4